Computed activation energies (gas phase, no zero-point energy)

# C=C(N)/C=C1\CCCC1Cl
- C/C(N)=C\C1=CCCC1Cl: barrier 36 ± 1 kcal/mol
- C=C(N)/C=C1/C=CCC1.Cl: barrier 49 ± 1 kcal/mol
- CC(=N)/C=C1\CCCC1Cl: barrier 64 ± 1 kcal/mol
- C=CC(Cl)C(=C)CC(=C)N: barrier 81 ± 2 kcal/mol
- C/C(N)=C/[C@]12CC[C@H]1[C@@H]2Cl: barrier 91 ± 1 kcal/mol